Loss of water, calculated (gas phase, electronic energies; products apart; closed-shell steps only; ±0.6 kcal/mol)

reaction energy, barrier in kcal/mol
CSC(O)(P)OCCO>>CSC(=P)OCCO.O  8.1  53.2
C=C(C)CNC(C)(C)O>>C=C(C)CN=C(C)C.O  11.0  50.0
O=C(O)CC1CSCS1>>O.O=C=CC1CSCS1  38.6  79.2
CC(O)(O)C(C)(F)Cl>>CC(=O)C(C)(F)Cl.O  10.0  45.6
CC[C@]1(Cl)NC[C@]1(C)O>>C=C1CNC1(Cl)CC.O  19.1  76.1
C=CS[C@H](O)[C@@H](C)SC>>C=CS/C=C(/C)SC.O  12.0  69.9
CO[SiH](C)C(O)=C(C)C>>CO[Si](C)=C=C(C)C.O  42.8  84.6
CCO[C@H](C)[C@@H](O)C(C)C>>CCOC(C)C=C(C)C.O  12.6  74.4
C=C[C@H](N)C(=C)[C@](C)(O)OC>>C=CC(N)C(=C)C(=C)OC.O  18.2  76.5